Lowest calculated barriers found (gas phase, no zero-point energy; ±0.6 kcal/mol)

**O=C1CCC/C1=N\O**
- O=C1CCC/C1=[NH+]\[O-]: barrier 55 kcal/mol, ΔE = +4 kcal/mol
- O=C1CCC=C1[N-][OH2+]: barrier 64 kcal/mol, ΔE = +59 kcal/mol
- O/N=C1\CCC=C1O: barrier 74 kcal/mol, ΔE = +1 kcal/mol
- O=NC1CCCC1=O: barrier 79 kcal/mol, ΔE = +17 kcal/mol
- C=C(N=O)C(=O)CC: barrier 105 kcal/mol, ΔE = +32 kcal/mol